Lowest calculated barriers found (gas phase, electronic energies; reactants and products apart; closed-shell steps only)

product, reaction energy, barrier (kJ/mol)

**C/C(O)=C(/CC=O)ON**
CC(=O)[C@]1(ON)C[C@@H]1O	+22 ± 3	86 ± 3
C/C(O)=C1/CC(O)NO1	-24 ± 3	150 ± 3

* * *

**CCSC(=O)[BH2-]CC1=[S+]CCC1**
CCSC(=O)BCC1CCCS1	-53 ± 4	36 ± 4  ([1,3] hydrogen shift)

* * *

**C[C@](Cl)(O[C@@H]1CO1)SN**
CC(Cl)(OCC=O)SN	-61 ± 3	244 ± 3
CC(=O)OC(C)(Cl)SN	-166 ± 3	257 ± 9

* * *

**CCC(C)(C)C1(CC)CN1**
CC/C(=N/C)C(C)(C)CC	-24 ± 3	284 ± 3
CC/C(=N\C)C(C)(C)CC	-47 ± 3	285 ± 3
CC.CCC(C)(C)C1=NC1	+97 ± 3	428 ± 3  (loss of ethane)

* * *

**COC1=C(CO)C1**
C=C1CC1(O)OC	-72 ± 1	257 ± 1  ([1,3] shift of a group)
C.O=C1C=C1CO	-42 ± 1	258 ± 8  (loss of methane)
C=C1C=C1OC.O	+48 ± 1	302 ± 1  (loss of water)
C=O.COC1=CC1	+84 ± 1	308 ± 8  (loss of formaldehyde)
CO[C@H]1C[C@@]12CO2	-7 ± 1	331 ± 1

* * *

**C=C=CSC.CC(O)(S)CO**
C=C(CSC)OC(C)(S)CO	-98 ± 3	229 ± 3  (addition)
CS/C=C/COC(C)(S)CO	-97 ± 3	262 ± 3  (addition)